Computed reactions and their energies (gas phase, no zero-point energy; products apart; ±0.7 kcal/mol)

C=C(O)C1(SPO)CO1
1. C/C(O)=C1\CO1.OP=S; reaction energy 9.3 kcal/mol
2. C[C@@]1(O)OPS[C@]12CO2; reaction energy -12.0 kcal/mol
3. O[C@@H]1CP(O)S[C@@]12CO2; reaction energy -23.0 kcal/mol